[1,5] shift of a group, calculated reaction energy (gas phase, no zero-point energy; closed-shell steps only)

reaction energy in kJ/mol
O=C=C=N/C(O)=C1/CO1 | C=c1oc(=C=O)nc1O | -264 ± 3
CCC1(F)C=CC=C1F | CCC1=C(F)C=CC1F | -3 ± 3
C/C=C\C=N/CC | C=N/C=C\C(C)C | -1 ± 2
C=NC1=CC(C)N=N1 | C=NC1=NN=CC1C | -17 ± 2
CC1=C=NC=C1 | CC1=C=CC=N1 | -1 ± 9
C/C=C([SiH3])/C=N\CF | C=N/C=C(/[SiH3])C(C)F | -13 ± 2